Calculated reactions, lowest barriers found (gas phase, electronic energies; reactants and products apart; closed-shell steps only; from a machine-learned potential)

# CC1CN1C#N.CO/N=C1\NS1
1. CO/N=C1/SNC(C)CN1C#N; barrier 44.5 ± 0.8 kcal/mol; energy change -62.5 ± 0.8 kcal/mol

* * *

# COCC1CC1.O=[O+][O-]
1. COC(OOO)C1CC1; barrier 14.9 ± 2.0 kcal/mol; energy change -52.5 ± 0.4 kcal/mol
2. COCC1CCOOO1; barrier 41.2 ± 2.0 kcal/mol; energy change -65.8 ± 0.4 kcal/mol

* * *

# CCCC#CS.C[C@H]1O[C@H]1CO
1. CCC/C=C(\S)OC[C@@H]1O[C@@H]1C; barrier 52.3 ± 0.8 kcal/mol; energy change -28.1 ± 0.8 kcal/mol
2. CCC[C@@H]([C]S)OC[C@@H]1O[C@@H]1C; barrier 60.0 ± 0.9 kcal/mol; energy change +15.2 ± 0.8 kcal/mol

* * *

# O=C=C=C1CNC1
1. O=C=C1[C@@H]2CN[C@H]12; barrier 46.4 ± 0.5 kcal/mol; energy change +5.4 ± 0.5 kcal/mol
2. O=C=CC12CN1C2; barrier 59.0 ± 0.5 kcal/mol; energy change +1.4 ± 0.5 kcal/mol
3. O=C1C#CCNC1; barrier 66.5 ± 0.5 kcal/mol; energy change +3.3 ± 0.5 kcal/mol
4. OC#CC12CN1C2; barrier 70.8 ± 0.5 kcal/mol; energy change +31.9 ± 0.5 kcal/mol

* * *

# COCC(=O)O.S
1. COCC(O)(O)S; barrier 39.5 ± 0.5 kcal/mol; energy change +3.9 ± 0.5 kcal/mol
2. COCC(=O)S.O; barrier 44.0 ± 0.5 kcal/mol; energy change +5.2 ± 0.5 kcal/mol

* * *

# CC1=CN(S)C1
1. C=C(C)/C=N/S; barrier 21.6 ± 0.4 kcal/mol; energy change -23.7 ± 0.4 kcal/mol
2. CC1(S)C=NC1; barrier 46.7 ± 2.0 kcal/mol; energy change -16.8 ± 0.4 kcal/mol
3. CC1=CN=C1.S; barrier 56.0 ± 2.1 kcal/mol; energy change +36.7 ± 0.4 kcal/mol
4. CC1C=[N+](S)[CH-]1; barrier 58.1 ± 0.5 kcal/mol; energy change +36.4 ± 0.4 kcal/mol

* * *

# COC[SiH3].Nc1ccccc1
1. COC[SiH2]C1(N)C=CCC=C1; barrier 44.1 ± 0.8 kcal/mol; energy change +9.1 ± 0.8 kcal/mol
2. COC[SiH2]C1C=CCC=C1N; barrier 47.4 ± 0.8 kcal/mol; energy change +2.7 ± 0.8 kcal/mol
3. COC[SiH2]C1C=CCC(N)=C1; barrier 47.8 ± 0.8 kcal/mol; energy change +2.2 ± 0.8 kcal/mol

* * *

# C/C=C(/O)CNCO
1. C/C=C(/O)CN.C=O; barrier 39.7 ± 0.6 kcal/mol; energy change +17.1 ± 0.6 kcal/mol
2. CCC1(O)CNCO1; barrier 53.3 ± 0.6 kcal/mol; energy change -15.5 ± 0.6 kcal/mol
3. C=C(O)CC.N=CO; barrier 54.1 ± 0.6 kcal/mol; energy change +1.5 ± 0.6 kcal/mol
4. C=NC/C(O)=C\C.O; barrier 59.8 ± 0.6 kcal/mol; energy change +13.9 ± 0.6 kcal/mol
5. C=NCO.CC[C]O; barrier 100.2 ± 0.6 kcal/mol; energy change +68.8 ± 0.6 kcal/mol
6. CC=C=O.CNCO; barrier 102.6 ± 0.6 kcal/mol; energy change +20.2 ± 0.6 kcal/mol

* * *

# C/C=N/C(Cl)(CC)OC
1. C/C=C(/N=C/C)OC.Cl; barrier 26.2 ± 0.6 kcal/mol; energy change +22.1 ± 0.6 kcal/mol
2. C/C=N/C(=C\C)OC.Cl; barrier 36.1 ± 0.6 kcal/mol; energy change +18.6 ± 0.6 kcal/mol
3. C=O.CC/N=C(\Cl)CC; barrier 47.6 ± 0.6 kcal/mol; energy change +13.5 ± 0.6 kcal/mol
4. C=C.CC/N=C(\Cl)OC; barrier 60.9 ± 0.7 kcal/mol; energy change +24.5 ± 0.6 kcal/mol
5. C/C=N/C(C)(CCl)OC; barrier 67.5 ± 0.6 kcal/mol; energy change +6.4 ± 0.6 kcal/mol
6. C/C=N/C(=O)CC.CCl; barrier 70.3 ± 0.6 kcal/mol; energy change +1.1 ± 0.6 kcal/mol
7. C=CNC(Cl)(CC)OC; barrier 72.5 ± 0.6 kcal/mol; energy change +5.7 ± 0.6 kcal/mol

* * *

# C=COC1OOCCN1C
1. C=COC=O.C=NC.C=O; barrier 45.6 ± 2.2 kcal/mol; energy change -22.6 ± 0.7 kcal/mol
2. C=CO[C@H]1O[C@@H](O)CN1C; barrier 68.9 ± 2.1 kcal/mol; energy change -62.0 ± 0.7 kcal/mol
3. C=COC(OO)N(C)C=C; barrier 85.3 ± 0.7 kcal/mol; energy change +8.3 ± 0.7 kcal/mol

* * *

# O=C=C1O[C@H]2C[C@@]2(F)CC1=O
1. O=C=C1OCC=C(F)CC1=O; barrier 60.0 ± 2.1 kcal/mol; energy change -10.7 ± 0.8 kcal/mol
2. O=C=C1O[C@H]2C[C@@]2(F)C=C1O; barrier 65.2 ± 0.8 kcal/mol; energy change +12.5 ± 0.8 kcal/mol
3. O=CC(=O)C(=O)CC1(F)C=C1; barrier 67.0 ± 0.8 kcal/mol; energy change +21.4 ± 0.8 kcal/mol
4. CC1=C(F)CC(=O)C(=C=O)O1; barrier 69.1 ± 2.1 kcal/mol; energy change -13.6 ± 0.8 kcal/mol
5. C=C1OC(=C=O)C(=O)CC1F; barrier 72.9 ± 0.8 kcal/mol; energy change -11.0 ± 0.8 kcal/mol
6. CC1OC(=C=O)C(=O)C=C1F; barrier 73.4 ± 0.8 kcal/mol; energy change -15.4 ± 0.8 kcal/mol
7. O=C=C(O)C(=O)CC1(F)C=C1; barrier 77.9 ± 0.8 kcal/mol; energy change +22.0 ± 0.8 kcal/mol
8. O=C1C2=C(O)C[C@@]3(F)[C@@H](O2)[C@@H]13; barrier 84.7 ± 0.8 kcal/mol; energy change +25.0 ± 0.8 kcal/mol

* * *

# CN=[N+]=[N-].COC
1. CN[N+](=[N-])COC; barrier 76.9 ± 0.5 kcal/mol; energy change +15.1 ± 0.5 kcal/mol
2. C/N=N\NC.C=O; barrier 80.7 ± 2.1 kcal/mol; energy change -1.4 ± 0.5 kcal/mol